Easiest reactions found, calculated (gas phase, electronic energies; products apart; closed-shell steps only; from a machine-learned potential, ±0.03 eV)

reaction, barrier, reaction energy (eV)
CO/C(C)=C(/F)C(C)[SiH3]>>C/C=C(/F)C(C)([SiH3])OC  2.56  +0.34
CO/C(C)=C(/F)C(C)[SiH3]>>CO[C@@H](C)[C@]1(F)[SiH2][C@@H]1C  2.63  +0.67
CO/C(C)=C(/F)C(C)[SiH3]>>COC(C)=C=C(C)[SiH3].F  3.03  +0.80
CO/C(C)=C(/F)C(C)[SiH3]>>C.CC1=C(F)C(C)[SiH2]O1  3.07  -1.64
CO/C(C)=C(/F)C(C)[SiH3]>>C/C=C(\F)C(C)[SiH2]OC  3.08  -1.70
CO/C(C)=C(/F)C(C)[SiH3]>>CC(=O)[C@@](C)(F)[C@@H](C)[SiH3]  3.21  -1.24
CO/C(C)=C(/F)C(C)[SiH3]>>C=C=C(F)C(C)[SiH3].CO  3.67  +1.44